Computed reactions and their energies (gas phase, no zero-point energy; reactants and products apart; closed-shell steps only)

BC(C)=C=N.C1=C[C@H]2N[C@H]2S1

| product | reaction energy (kJ/mol) | kind |
|---|---|---|
| CC(B[C@@H]1CS[C@@H]2N[C@@H]21)=C=N | -123 ± 3 | addition |
| CC1(C#N)[BH2-][S+]2CC1C1NC12 | -213 ± 3 |  |

C=[N+](C)[O-].NC1CO1

| product | reaction energy (kJ/mol) | kind |
|---|---|---|
| N=CCO.[CH]N(C)O | 65 ± 2 |  |
| CN(O)CNC1CO1 | -67 ± 2 | addition |
| CN1COC(N)CO1 | -168 ± 2 |  |
| [CH]N(C)OCC(N)O | -6 ± 2 |  |

BO.c1cc(C2CO2)ccn1

| product | reaction energy (kJ/mol) | kind |
|---|---|---|
| CC(OBO)c1ccncc1 | -323 ± 3 |  |
| OBCOCc1ccncc1 | -136 ± 3 |  |
| BO[C@]1([C@@H]2CO2)C=CN=CC1 | 80 ± 3 | addition |

C=C(C)C1CO1.[SiH4]

| product | reaction energy (kJ/mol) | kind |
|---|---|---|
| C=C(C)CCO[SiH3] | -261 ± 2 |  |
| C=C(C)C(C)O[SiH3] | -273 ± 2 |  |
| CC(C)([SiH3])C1CO1 | -115 ± 2 | addition |

C#[N+][O-].[SiH3]C1CO1

| product | reaction energy (kJ/mol) | kind |
|---|---|---|
| C=NO[SiH2]C1CO1 | -248 ± 2 | addition |
| O/N=C\[SiH2]C1CO1 | -165 ± 2 | addition |
| [C-]#[N+]O.[SiH3]C1CO1 | 61 ± 2 | hydrogen shift, carried by another molecule |
| [O-][N+]#CC([SiH3])CO | -175 ± 2 |  |

C=CO.FC(F)(F)OC1CO1

| product | reaction energy (kJ/mol) | kind |
|---|---|---|
| O=CCCC(O)OC(F)(F)F | -207 ± 3 |  |
| OCCC1(OC(F)(F)F)CO1 | -98 ± 3 | addition |
| OCC[C@H]1O[C@H]1OC(F)(F)F | -100 ± 3 | addition |

C=CC1CO1.C=CC=C

| product | reaction energy (kJ/mol) | kind |
|---|---|---|
| C1=CC[C@H]([C@@H]2CO2)CC1 | -184 ± 2 | [4+2] cycloaddition |
| C1=CC[C@H]([C@H]2CO2)CC1 | -184 ± 2 | [4+2] cycloaddition |
| C=CC(C)C/C=C1\CO1 | -60 ± 2 | addition |
| C=C=CC[C@H](C)[C@H]1CO1 | -50 ± 2 | addition |
| C=CC1CC=CCOC1 | -166 ± 2 |  |
| C=CC1CC=COCC1 | -182 ± 2 |  |

C=CC(=C)C.O=C(O)CC1CO1

| product | reaction energy (kJ/mol) | kind |
|---|---|---|
| C=C[C@H](C)C[C@@H](C(=O)O)[C@@H]1CO1 | -77 ± 2 | addition |